Loss of acetone, calculated (electronic energies, gas phase; products apart; closed-shell steps only; ±0.03 eV)

(barrier, reaction energy; eV)
C[SiH2]N(CF)C(C)(C)O>>CC(C)=O.C[SiH2]NCF  2.11  0.35
C=C(C)OC(C)N>>CC(C)=O.CC=N  1.55  0.25
C=C(C)OC(C)N>>C=CN.CC(C)=O  1.83  0.38
COC(C)(P)C(C)(C)O>>CC(C)=O.COC(C)P  3.71  0.43
C=C(C)O[C@@](C)(N)[C@@H](O)S>>CC(=[NH2+])C(O)[S-].CC(C)=O  1.08  0.46
C=C(C)O[C@@](C)(N)[C@@H](O)S>>C/C(N)=C(\O)S.CC(C)=O  1.48  -0.07